Calculated relative energies of isomers, kcal/mol (electronic energies, gas phase; best shapes found; from a machine-learned potential, ±0.6 kcal/mol)

CC1=C(C)C(N)OC1  0.0
C=C(C)C(C)(O)C=N  10.0
CC(=C/N)/C(C)=C/O  11.2
C/C(C=N)=C(\C)CO  12.2
C=C(CO)/C(C)=C/N  13.5
C/C(=C/N)C1(C)CO1  22.9
C=C(C)/C(C)=C\NO  48.1

CC(=O)[C@@H]1CO[C@H]2S[C@H]21  0.0
C=C(C(C)=O)C(S)C=O  1.9
C=C(C(C)=O)/C(S)=C/O  3.3
C=C1O[C@@H](O)[C@H](S)C1=C  6.1
CC1=C2CO[C@@H](O1)[C@@H]2S  57.2

COCP(C)C(=O)OP  0.0
CP1COCC1(O)OP  7.0
COCP(C)C1(O)OP1  26.9

CC[C@@]1(C[C@@H](C)F)C=NCN1  0.0
C=N[C@](C=N)(CC)C[C@@H](C)F  16.8
[CH]/N=C\[C@@](N)(CC)C[C@@H](C)F  44.2